Calculated start, saddle point and product (gas phase, electronic energies; from a machine-learned potential, ±0.3 kcal/mol)

NC(=O)C[NH3+] → NCC(=[NH2+])O ([1,4] hydrogen shift)

12
reactant, positions in Å
C 0.7 -0.1 0.1
N 0.3 -1.5 0.5
C -0.6 0.6 -0.3
N -0.5 1.9 -0.7
O -1.6 -0.1 -0.3
H 1.4 -0.1 -0.7
H 1.1 0.4 1.0
H 0.7 -2.2 -0.1
H 0.4 -1.7 1.4
H -0.8 -1.4 0.3
H 0.3 2.4 -0.7
H -1.4 2.4 -0.9

12
transition state, 4.5 kcal/mol above the reactant
C 0.8 -0.1 0.1
N 0.3 -1.5 0.5
C -0.5 0.6 -0.3
N -0.6 1.8 -0.6
O -1.6 -0.1 -0.2
H 1.5 -0.1 -0.7
H 1.2 0.4 1.0
H 0.7 -2.2 -0.1
H 0.4 -1.7 1.4
H -1.0 -1.1 0.2
H 0.3 2.4 -0.7
H -1.4 2.3 -0.9

12
product, 2.9 kcal/mol relative to the reactant
C 0.7 -0.1 0.1
N 0.4 -1.5 0.5
C -0.5 0.6 -0.3
N -0.6 1.8 -0.6
O -1.6 -0.1 -0.2
H 1.5 -0.1 -0.7
H 1.2 0.4 1.0
H 0.8 -2.2 -0.1
H 0.5 -1.7 1.5
H -1.3 -1.0 0.1
H 0.3 2.4 -0.7
H -1.4 2.2 -0.9

Changing bonds at start, saddle and product (Å; atoms numbered as listed): N2-H10 1.05, 1.34, 1.73; O5-H10 1.72, 1.19, 1.01